Calculated start, saddle point and product (gas phase, electronic energies; machine-learned potential, ±0.6 kcal/mol)

NCC1=CC1[N+](=O)[O-] → NCC1(ON=O)C=C1 ([2,3] sigmatropic shift)

Start (Å)
C 0.1 -0.4 1.4
C 0.2 0.2 0.2
C 1.0 -1.0 0.4
C -0.2 1.2 -0.8
N -1.2 2.1 -0.3
N 0.6 -2.3 -0.3
O 1.5 -3.1 -0.6
O -0.6 -2.5 -0.5
H -0.3 -0.5 2.4
H 2.1 -1.0 0.4
H 0.6 1.7 -1.1
H -0.6 0.7 -1.7
H -2.1 1.6 -0.0
H -0.9 2.6 0.5

Saddle point (Å), 33.1 kcal/mol above the start
C 0.7 -0.1 1.5
C 0.4 0.1 0.2
C 1.5 -0.6 0.5
C -0.2 1.1 -0.8
N -1.6 1.5 -0.4
N 0.4 -2.2 -0.3
O 0.4 -3.4 -0.7
O -0.6 -1.5 -0.5
H 0.4 -0.1 2.5
H 2.5 -0.9 0.3
H 0.4 2.0 -0.8
H -0.2 0.7 -1.7
H -2.2 0.7 -0.4
H -1.6 1.9 0.5

Product (Å), +6.4 kcal/mol from the start
C 0.7 0.2 1.6
C 0.3 -0.2 0.3
C 1.7 -0.2 0.8
C -0.1 0.8 -0.7
N -1.5 1.2 -0.7
N 0.2 -2.2 -0.8
O -0.3 -3.2 -1.0
O -0.4 -1.4 0.1
H 0.4 0.5 2.6
H 2.7 -0.5 0.7
H 0.5 1.8 -0.6
H 0.1 0.5 -1.7
H -2.1 0.4 -0.8
H -1.8 1.6 0.2

Bond lengths, start to saddle to product (Å; atoms in order): C3-N6 1.50, 2.15, 2.97; C2-O8 2.82, 2.05, 1.44


C=C(C)C1(O)COC1=O → C=C(C)C(=C)O.O=C=O (retro-[2+2] cycloaddition)

Start (Å)
C -0.5 2.0 0.1
C -0.5 0.7 0.1
C -1.7 -0.1 0.4
C 0.8 -0.1 -0.1
O 1.9 0.7 -0.2
C 0.7 -1.0 -1.3
O 0.8 -2.2 -0.4
C 0.9 -1.4 0.7
O 1.1 -1.7 1.8
H -1.4 2.6 0.3
H 0.4 2.6 -0.1
H -1.6 -0.7 1.4
H -1.9 -0.9 -0.3
H -2.6 0.5 0.5
H 2.0 1.1 0.7
H 1.6 -1.0 -2.0
H -0.2 -1.1 -1.9

Saddle point (Å), 40.4 kcal/mol above the start
C -0.5 2.0 0.4
C -0.5 0.7 0.0
C -1.8 -0.1 0.0
C 0.7 0.1 -0.3
O 1.9 0.8 -0.3
C 0.7 -1.0 -1.3
O 0.8 -2.4 0.1
C 1.0 -1.3 0.8
O 1.4 -1.0 1.8
H -1.4 2.5 0.7
H 0.4 2.6 0.4
H -1.7 -1.0 0.7
H -2.1 -0.4 -1.0
H -2.6 0.5 0.4
H 2.1 0.9 0.7
H 1.7 -1.2 -1.8
H -0.2 -1.4 -1.7

Product (Å), -22.8 kcal/mol from the start
C -0.5 2.1 0.5
C -0.5 0.9 -0.1
C -1.8 0.1 -0.2
C 0.7 0.3 -0.7
O 1.9 0.9 -0.4
C 0.7 -0.8 -1.5
O 0.8 -3.2 0.8
C 1.1 -2.2 1.4
O 1.3 -1.3 2.0
H -1.4 2.5 0.9
H 0.4 2.7 0.5
H -1.6 -0.9 0.3
H -2.1 -0.1 -1.2
H -2.6 0.6 0.4
H 1.8 1.3 0.5
H 1.6 -1.2 -1.9
H -0.2 -1.3 -1.8

Bond lengths, start to saddle to product (Å; atoms in order): C4-C8 1.55, 1.80, 3.28; C6-O7 1.47, 2.03, 3.35


C=C1C(=N)[C@@H](C)C[C@H]1O → C=C1C=CC(C)C1=N.O (loss of water)

Start (Å)
C -1.6 -0.9 -1.8
C -0.7 -0.4 -0.9
C -0.8 0.8 -0.1
N -1.9 1.5 0.2
C 0.5 1.1 0.5
C 0.5 0.9 2.0
C 1.5 0.1 -0.2
C 0.6 -1.1 -0.7
O 0.6 -1.9 0.5
H -1.4 -1.8 -2.4
H -2.5 -0.4 -2.0
H -2.7 1.1 -0.3
H 0.7 2.1 0.2
H 1.5 1.2 2.4
H 0.3 -0.1 2.3
H -0.3 1.6 2.4
H 2.3 -0.2 0.4
H 1.9 0.6 -1.1
H 1.0 -1.6 -1.5
H -0.2 -2.5 0.3

Saddle point (Å), 67.9 kcal/mol above the start
C -1.6 -0.8 -2.0
C -0.7 -0.4 -1.1
C -0.9 0.7 -0.0
N -1.9 1.1 0.5
C 0.5 1.1 0.4
C 0.6 1.4 1.9
C 1.4 0.0 -0.1
C 0.7 -0.8 -1.0
O 0.8 -2.3 0.2
H -1.4 -1.5 -2.7
H -2.6 -0.3 -2.0
H -2.8 0.6 0.1
H 0.7 2.1 -0.1
H 1.6 1.7 2.2
H 0.4 0.5 2.5
H -0.1 2.1 2.2
H 1.2 -1.2 0.6
H 2.5 0.2 -0.3
H 1.1 -1.4 -1.8
H -0.1 -2.6 0.6

Product (Å), +4.1 kcal/mol from the start
C -1.7 -0.8 -1.9
C -0.7 -0.2 -1.2
C -0.8 0.9 -0.2
N -1.9 1.4 0.3
C 0.6 1.3 0.3
C 0.8 1.2 1.8
C 1.5 0.3 -0.5
C 0.8 -0.5 -1.3
O 0.6 -2.5 1.4
H -1.5 -1.6 -2.6
H -2.7 -0.5 -1.7
H -2.7 1.0 -0.1
H 0.8 2.3 -0.0
H 1.8 1.5 2.1
H 0.6 0.2 2.1
H 0.0 1.8 2.3
H 0.7 -1.9 0.6
H 2.5 0.3 -0.4
H 1.2 -1.2 -2.0
H -0.3 -2.8 1.3

Changing bonds at start, saddle and product (Å; atoms numbered as listed): C7-H17 1.09, 1.37, 2.62; C8-O9 1.43, 1.93, 3.39; O9-H17 2.49, 1.30, 0.96